Isomers by computed energy, kcal/mol (gas phase, electronic energies; best shapes found; ±0.5 kcal/mol)

| isomer | energy |
|---|---|
| CNC(=S)C(N)(S)OC | 0 |
| CN/C(SS)=C(\N)OC | 15 |
| CNC(S[S-])C(=[NH2+])OC | 23 |
| CN/C(SS)=C(\[NH-])[OH+]C | 65 |

| isomer | energy |
|---|---|
| CC(S)C(=O)CN | 0 |
| C[C@H]1S[C@]1(O)CN | 4 |
| C/C(S)=C(\O)CN | 6 |
| CC(S)/C(O)=C\N | 11 |
| C[C@H](S)[C@@]1(O)CN1 | 20 |

| isomer | energy |
|---|---|
| C=CCCC(C=C)C(C)=O | 0 |
| C[C@H]1CC=C([C@@H]2CO2)CC1 | 2 |
| C=CCCC(C=C)CC=O | 8 |
| C=CCC/C(C=C)=C\CO | 15 |
| C=CCC[C@H](C=C)[C@@H]1CO1 | 28 |

| isomer | energy |
|---|---|
| CCC(C)P(C)Br | 0 |
| CCC(Br)P(C)C | 14 |
| CCC=P(C)(C)Br | 21 |

| isomer | energy |
|---|---|
| C=CC(Br)CCCl | 0 |
| C=CCC(Br)CCl | 0 |
| ClCC/C=C\CBr | 1 |

| isomer | energy |
|---|---|
| FC1SB[SiH2]CC1=S | 0 |
| FC1=C(S)C[SiH2]BS1 | 5 |
| FC1=[S+][BH2-][SiH2]CC1=S | 31 |

| isomer | energy |
|---|---|
| CC(F)CBr | 0 |
| CC(Br)CF | 1 |
| CCC(F)Br | 2 |

| isomer | energy |
|---|---|
| CC(C#N)CBr | 0 |
| CCC(Br)C#N | 3 |
| N=C1CCC1Br | 21 |
| BrC1[C]NCC1 | 38 |
| CCC1N=C1Br | 42 |

| isomer | energy |
|---|---|
| CC(=O)C(Br)CCP(C)C | 0 |
| CP(C)CCC(Br)CC=O | 6 |
| CP(C)CC[C@H](Br)[C@@H]1CO1 | 28 |

| isomer | energy |
|---|---|
| CC(F)CBr | 0 |
| CC(Br)CF | 1 |
| FCCCBr | 3 |